Calculated barriers (gas phase, electronic energies; relative to separate molecules; closed-shell steps only)

O=C1C=C1.O=C1CNCO1
→ C1=C2O[C@@]3(CNCO3)O[C@@H]12: Ea = 35.8 ± 0.7 kcal/mol
→ OC1(OC2=C=C2)CNCO1: Ea = 38.3 ± 0.7 kcal/mol
→ O=C1CC1OC1=CNCO1: Ea = 46.3 ± 0.7 kcal/mol


ClC1=C(Cl)[C@@H]2C[C@@H]2O1
→ C=C/C=C(/Cl)C(=O)Cl: Ea = 41.5 ± 0.6 kcal/mol
→ ClC1=CC=COC1Cl: Ea = 41.5 ± 0.6 kcal/mol
→ ClC1=C[C@@H]2C[C@@]1(Cl)O2: Ea = 52.4 ± 2.1 kcal/mol
→ C=C1C=C(Cl)C(Cl)O1: Ea = 82.2 ± 2.1 kcal/mol


F[C@@H]1[C@H]2OCN([C@@H]2[SiH3])N1S
→ FC1C2OC[NH+](C2[SiH3])N1[S-]: Ea = 38.0 ± 0.7 kcal/mol


C#C[C@@H](SC)[C@H](O)Cl
→ C=C=CC(O)Cl.C=S: Ea = 41.2 ± 0.6 kcal/mol
→ C#CCSC.O=CCl: Ea = 85.5 ± 0.6 kcal/mol


CC/C(S)=C(/O)Br
→ CCC(S)C(=O)Br: Ea = 39.8 ± 0.5 kcal/mol
→ Br.CCC(S)=C=O: Ea = 46.1 ± 0.6 kcal/mol
→ CC=C=C(O)Br.S: Ea = 84.0 ± 0.5 kcal/mol


N[SiH]1CN1.O=c1ooooo1
→ C=[NH+][SiH](N)OOOOC(=O)[O-]: Ea = 10.8 ± 2.2 kcal/mol


C=CCC(Br)=C=CC
→ C/C=C1/C[C@@H]2C[C@]12Br: Ea = 36.0 ± 0.6 kcal/mol
→ C=CCC(C)C#CBr: Ea = 39.6 ± 0.6 kcal/mol
→ CC#C[C@@]1(Br)C[C@H]1C: Ea = 45.1 ± 0.6 kcal/mol
→ Br.C=CC#CCC=C: Ea = 46.7 ± 0.6 kcal/mol
→ Br.C=CC=C=C=CC: Ea = 55.1 ± 2.1 kcal/mol
→ C#C.C=C(Br)/C=C\C: Ea = 62.5 ± 0.6 kcal/mol
→ C/C=C1\CCC=C1Br: Ea = 66.4 ± 0.6 kcal/mol
→ CC1C=C(Br)C=CC1: Ea = 84.9 ± 2.1 kcal/mol


O[C]C1=C(Br)C1
→ C=C(Br)C#CO: Ea = 6.0 ± 0.4 kcal/mol
→ OC1=C([C]Br)C1: Ea = 19.1 ± 0.4 kcal/mol
→ C=C([C]O)[C]Br: Ea = 33.0 ± 0.4 kcal/mol
→ O=CC1=C(Br)C1: Ea = 36.0 ± 0.4 kcal/mol
→ O=C=C1CC1Br: Ea = 38.3 ± 0.6 kcal/mol


C=CC(CCC=O)SC
→ C/C=C\CCC=O.C=S: Ea = 44.1 ± 0.6 kcal/mol
→ CS[C@@H]1CC=CO[C@H]1C: Ea = 51.2 ± 0.6 kcal/mol
→ CSC1CC=COCC1: Ea = 52.5 ± 0.6 kcal/mol
→ CSC1=CCOCCC1: Ea = 56.6 ± 0.6 kcal/mol
→ CC/C=C(\S)CCC=O: Ea = 88.1 ± 2.1 kcal/mol
→ CS[C@@H]1CC[C@H](C=O)C1: Ea = 90.4 ± 0.6 kcal/mol


C/N=C(/C)CC1CO1
→ C/N=C(/C)CCC=O: Ea = 61.0 ± 2.1 kcal/mol
→ C/N=C(/C)CC(C)=O: Ea = 62.3 ± 2.1 kcal/mol


C#CC/C(CB(O)O)=N/C
→ C#C/C=C(\CB(O)O)NC: Ea = 56.1 ± 0.7 kcal/mol
→ C=NC1(CB(O)O)CC1=C: Ea = 58.6 ± 0.7 kcal/mol
→ C#CCC(=C)N=C.OBO: Ea = 61.7 ± 0.7 kcal/mol


C/N=C\CBr
→ Br.C=CN=C: Ea = 47.8 ± 0.4 kcal/mol
→ CN[C]CBr: Ea = 79.8 ± 0.3 kcal/mol